Ring closure (ring of 4), calculated (gas phase, no zero-point energy; closed-shell steps only; from a machine-learned potential)

barrier, reaction energy in kcal/mol
- C=N/C=C(\CCl)C(C)C → CC(C)C1(CCl)C=NC1: 45.4 ± 0.6, 7.0 ± 0.6
- NC(=C=O)C(S)(CF)N=O → NC1=C([O-])[N+](=O)C1(S)CF: 10.9 ± 0.7, -12.5 ± 0.7
- C=NN(C)C=S → C[N+]1=NCC1[S-]: 52.0 ± 0.4, 39.2 ± 0.4
- CC(N)C(=C=O)C=O → CC(N)C1=COC1=O: 22.1 ± 0.6, 16.5 ± 0.6
- C=CC(=N)CF → FCC1=CCN1: 52.2 ± 0.4, 20.8 ± 0.4
- CC(C=N)=C(F)F → CC1=CNC1(F)F: 45.9 ± 0.5, 11.0 ± 0.5
- C=C(Cl)C(=C=NC)C(=S)OC → C/N=C1/CC(Cl)=C1C(=S)OC: 33.3 ± 0.8, 0.9 ± 0.8
- N/C=C(Br)\C=C\OCO → N[C@@H]1C(Br)=C[C@@H]1OCO: 42.7 ± 0.6, 6.5 ± 0.6
- C/C(C1=C(F)CO1)=C(/O)F → CC1=C2OC[C@@]2(F)[C@]1(O)F: 64.5 ± 0.8, 32.8 ± 0.7
- C=C(O)C1=C2CP2C1 → OC1=C2CP3CC23C1: 18.5 ± 0.6, -16.9 ± 0.6
- C=C(N)[SiH](C=O)N=O → [NH2+]=C1CN([O-])[SiH]1C=O: 24.4 ± 2.2, 12.9 ± 2.1
- CC1=C=C(Br)OCC=N1 → CC1=NC2COC(Br)=C12: 29.6 ± 0.7, -7.5 ± 0.6